Calculated reaction energies (electronic energies, gas phase; products apart, ions in contact; closed-shell steps only; ±0.03 eV)

**CCN(N)/C(C)=C(\C)O**

| product | reaction energy (eV) | kind |
|---|---|---|
| C/C(=N\N)C(C)O.C=C | +0.40 | loss of ethylene |
| C=C=C(C)N(N)CC.O | +1.13 | loss of water |
| C.CCN(N)C(C)=C=O | +0.90 | loss of methane |


**C#CC(=S)C(=C)CC=C**

| product | reaction energy (eV) | kind |
|---|---|---|
| C=C1CC2CC=C=C1S2 | +0.21 |  |
| C=C1CC2C=C=C1SC2 | +0.43 |  |
| C=C1C=C=C(S)C(=C)C1 | +0.20 |  |
| C=CCC1=CC(=C)C1=S | -0.48 |  |


**CC1=[O+][BH2-]CO1**

| product | reaction energy (eV) | kind |
|---|---|---|
| CBOC(C)=O | -1.30 |  |
| CC1OBCO1 | -0.59 | hydrogen shift |
| CC1O[BH2-]C=[O+]1 | +0.98 | hydrogen shift |


**NCC(=C=O)C(=O)C#CCl**

| product | reaction energy (eV) | kind |
|---|---|---|
| O=C=C1C[NH2+]/C(=[C-]/Cl)C1=O | +1.10 | ring closure (ring of 5) |
| N=CC(=C=O)C(=O)/C=C/Cl | -1.33 |  |
| C=[NH2+].O=C=C=C([O-])C#CCl | +2.11 | dissociation |
| NCC#COC(Cl)=C=C=O | +1.65 | [3,3] sigmatropic shift |
| O=C1NC/C1=C(\O)C#CCl | +0.03 |  |
| O=C(C#CCl)C1CNC1=O | -0.35 |  |
| NCC1=C2OC2=C(Cl)C1=O | +2.85 |  |


**COC(OC)C(=S)CF**

| product | reaction energy (eV) | kind |
|---|---|---|
| C=O.CO/C=C(\S)CF | +0.57 | loss of formaldehyde |
| COC([OH+]C)/C([S-])=C\F | +2.48 | [1,4] hydrogen shift |
| COC(OC)=C(S)CF | -0.03 | [1,3] hydrogen shift |
| C=C1SC1(OC)OC.F | +0.73 | loss of hydrogen fluoride |
| COC.O=CC(=S)CF | +0.59 |  |
| C.COC(=O)C(=S)CF | -0.67 | loss of methane |


**C[C@@H](Cl)O[C@](C)(N)CP**

| product | reaction energy (eV) | kind |
|---|---|---|
| C=C(CP)OC(C)Cl.N | +0.81 | loss of ammonia |


**CCCOC(C)S**

| product | reaction energy (eV) | kind |
|---|---|---|
| CC=S.CCCO | +0.78 |  |
| C=COCCC.S | +0.89 | loss of hydrogen sulfide |
| C=CS.CCCO | +0.89 |  |
| C=CC.CC(O)S | +0.69 | loss of propene |
| C.CCCOC=S | +0.35 | loss of methane |
| CCCOCCS | +0.15 |  |


**C#C[C@@H](C)[C@@H](C)[C@H](C)CC**

| product | reaction energy (eV) | kind |
|---|---|---|
| C=C=CC.C=CC(C)CC | +0.94 |  |